Lowest calculated barriers found (electronic energies, gas phase; reactants and products apart; closed-shell steps only)

reaction, barrier, reaction energy (kcal/mol)
CN/C=C/C=N -> C/N=C/CC=N | 61.4 ± 0.4 | 3.2 ± 0.4
O=C1O[C@@H]2N[C@@H]2O1 -> N=CC=O.O=C=O | 39.5 ± 0.5 | -19.7 ± 0.5
O=C1O[C@@H]2N[C@@H]2O1 -> O=C1OC=NCO1 | 64.3 ± 0.5 | -16.1 ± 0.5
C=NPCCN.CC(=O)CN=S -> CC(=O)CN(S)C/N=P/CCN | 2.5 ± 2.2 | -32.1 ± 2.2